Calculated reaction energies (gas phase, no zero-point energy; reactants and products apart; closed-shell steps only; from a machine-learned potential)

C[C@H]1C[C@]2(CN1)O[C@H]2N

| product | reaction energy (eV) | kind |
|---|---|---|
| C[C@H]1C[C@](O)(C=N)CN1 | -0.58 ± 0.03 |  |
| CC1CC(=O)CN1.[CH]N | +1.76 ± 0.03 | retro-[2+1] cycloaddition |
| C[C@H]1C=C([C@H](N)O)CN1 | -0.37 ± 0.03 |  |
| C[C@H]1C[C@@H](C(N)=O)CN1 | -1.66 ± 0.03 |  |
| C[C@H]1C[C@@H](OC=N)CN1 | -0.56 ± 0.03 |  |

CC(C)(F)C(F)Cl

| product | reaction energy (eV) | kind |
|---|---|---|
| CC(C)(Cl)C(F)F | -0.21 ± 0.02 |  |
| C=C(C)C(F)Cl.F | +0.72 ± 0.02 | loss of hydrogen fluoride |
| CC(C)=C(F)Cl.F | +0.75 ± 0.02 | loss of hydrogen fluoride |
| C[C@]1(F)C[C@@H]1F.Cl | +1.41 ± 0.02 | loss of hydrogen chloride |
| C[C@H](F)[C@](C)(F)Cl | -0.06 ± 0.02 |  |

CO[C@H](C(C)=O)[C@@H](C)N

| product | reaction energy (eV) | kind |
|---|---|---|
| CC=N.CO/C=C(/C)O | +1.23 ± 0.03 |  |
| CO[C@H]1[C@@H](C)N[C@@]1(C)O | +0.52 ± 0.03 |  |
| C/C(O)=C/C(C)N.C=O | +0.67 ± 0.03 | loss of formaldehyde |
| C/C(O)=C\C(C)N.C=O | +0.95 ± 0.03 | loss of formaldehyde |
| C=CC(OC)C(C)=O.N | +0.84 ± 0.03 | loss of ammonia |
| C=C(O)[C@@H](OC)[C@@H](C)N | +0.43 ± 0.03 | [1,3] hydrogen shift |
| CO/C(=C(\C)O)C(C)N | +0.34 ± 0.03 | [1,3] hydrogen shift |

CCC(=O)C(=O)SC

| product | reaction energy (eV) | kind |
|---|---|---|
| C=[S+]/C(O)=C(\[O-])CC | +2.03 ± 0.02 | [1,4] hydrogen shift |
| C/C=C([O-])\C(O)=[S+]\C | +2.27 ± 0.02 | [1,4] hydrogen shift |
| C=S.CCC(O)=C=O | +2.65 ± 0.02 |  |
| C/C=C(/O)C(=O)SC | +0.32 ± 0.02 | [1,3] hydrogen shift |
| C/C=C(\O)C(=O)SC | +0.13 ± 0.02 | [1,3] hydrogen shift |
| C=C.CSC(=O)C=O | +1.50 ± 0.02 | loss of ethylene |

CCN/C=C(/C(N)=O)C(C)C

| product | reaction energy (eV) | kind |
|---|---|---|
| CCN[C@H]1NC(=O)[C@H]1C(C)C | +0.36 ± 0.03 |  |

C=CC(CC)CCCO

| product | reaction energy (eV) | kind |
|---|---|---|
| C/C=C\CC.C=CCO | +1.04 ± 0.02 |  |
| C=CCC(C=C)CC.O | +0.53 ± 0.02 | loss of water |
| CC[C@H]1CC[C@H](O)[C@@H]1C | -0.86 ± 0.02 |  |
| C=CC(CC)CC.C=O | +0.84 ± 0.02 | loss of formaldehyde |

C1CSB2OC2NO1

| product | reaction energy (eV) | kind |
|---|---|---|
| N=COB1OCCS1 | -4.54 ± 0.02 |  |
| O=CB1NOCCS1 | -1.24 ± 0.02 |  |
| C1CS[B-]23[OH+]C2N3O1 | +1.84 ± 0.03 |  |

C=C(O)CCO.CP1CC1(C)F

| product | reaction energy (eV) | kind |
|---|---|---|
| CP(CC(=O)CCO)C(C)(C)F | -1.67 ± 0.04 |  |
| CP1C[C@]1(F)C[C@](C)(O)CCO | -0.88 ± 0.04 | addition |

CC(O)SCl

| product | reaction energy (eV) | kind |
|---|---|---|
| CC(=O)S.Cl | -0.21 ± 0.02 | loss of hydrogen chloride |
| CC=O.SCl | +0.77 ± 0.02 | loss of acetaldehyde |
| C=CO.SCl | +1.17 ± 0.02 |  |
| CC(Cl)SO | +0.38 ± 0.02 |  |
| CC(O)=S.Cl | -0.13 ± 0.02 | loss of hydrogen chloride |
| CC1OS1.Cl | +1.48 ± 0.02 | loss of hydrogen chloride |
| C=CSCl.O | +0.75 ± 0.02 | loss of water |
| C.O=CSCl | +0.43 ± 0.02 | loss of methane |

NC(CO)C(=O)Br

| product | reaction energy (eV) | kind |
|---|---|---|
| Br.NC1COC1=O | +0.69 ± 0.02 | loss of hydrogen bromide |
| Br.NC(=C=O)CO | +1.60 ± 0.02 | loss of hydrogen bromide |
| N[C@H]1CO[C@@]1(O)Br | +0.74 ± 0.02 |  |
| OC[C@H]1N[C@]1(O)Br | +1.23 ± 0.02 |  |

CC1=N[C@H](P)[C@@H]1C

| product | reaction energy (eV) | kind |
|---|---|---|
| C/C=C(C)/N=C\P | -0.04 ± 0.02 | ring opening |
| C[C@@H]1N=C[C@]1(C)P | +0.17 ± 0.02 |  |

CN1C=CNC(Cl)N1C

| product | reaction energy (eV) | kind |
|---|---|---|
| C/N=C/C=N.C/N=C/Cl | +0.26 ± 0.03 | retro-[4+2] cycloaddition |
| C=NC(Cl)NC/C=N/C | -0.37 ± 0.03 |  |
| CN1[C@H]2CN[C@@]2(Cl)N1C | +1.20 ± 0.03 |  |